Loss of acetaldehyde, calculated (gas phase, no zero-point energy; products apart; closed-shell steps only; from a machine-learned potential, ±0.7 kcal/mol)

(barrier, reaction energy; kcal/mol)
C/C=C(\C)OC(C)O | CC=O.CCC(C)=O | 32 | 0
C=NC(=S)[C@](C)(CN)[C@H](C)O | C=N/C(S)=C(/C)CN.CC=O | 36 | 22
C[C@H](O)N(C)[C@H](N)O | CC=O.CNC(N)O | 42 | 14
C[C@H](O)O[C@@](P)(C=O)ON | CC=O.NOC(O)(P)C=O | 46 | 11
C/C=C(\C)OC(C)O | C/C=C(\C)O.CC=O | 46 | 12
C=C(CCN)C(C)OCC | C/C=C(/C)CCN.CC=O | 48 | 4
C=C(CCN)C(C)OCC | C/C=C(\C)CCN.CC=O | 50 | 5
CC(=O)C(C)CCC=N | C/C=C/CC=N.CC=O | 82 | 29
C=NC(=S)[C@](C)(CN)[C@H](C)O | C=NC(=S)C(C)CN.CC=O | 89 | 15
CC(O)C1=CCCN1 | C1=CNCC1.CC=O | 90 | 18